Easiest reactions found, calculated (gas phase, electronic energies; products apart; closed-shell steps only)

OCC1(S)ONN1ONF

| product | barrier (kJ/mol) | reaction energy (kJ/mol) |
|---|---|---|
| N=NONF.O=C(S)CO | 138 ± 3 | -213 ± 3 |
| OCC(=S)N(NO)ONF | 155 ± 3 | -71 ± 3 |
| N=O.OC/C(S)=N/ONF | 190 ± 9 | -20 ± 3 |

O=C1CCNSN1CF

| product | barrier (kJ/mol) | reaction energy (kJ/mol) |
|---|---|---|
| O/C(CCN=S)=N\CF | 247 ± 3 | 136 ± 9 |
| O=C(CCN=S)NCF | 271 ± 3 | 82 ± 9 |
| FCOC1=NSNCC1 | 297 ± 3 | 49 ± 3 |
| OC12CCN1SN2CF | 389 ± 3 | 203 ± 3 |